Computed reactions, easiest found (gas phase, electronic energies; relative to separate molecules; ±0.6 kcal/mol)

product, reaction energy, barrier (kcal/mol)

Start: C=C=CN.C=P(C)(C)C
CP1(C)(C)CC(=CN)C1	-25.2	16.8
C=C1C(N)CP1(C)(C)C	-21.6	23.5
CP1(C)(C)CC=C(N)C1	-38.3	72.9